Lowest calculated barriers found (electronic energies, gas phase; products apart; closed-shell steps only; from a machine-learned potential, ±2 kJ/mol)

Reactant: CC(=N)C1C[SiH2]C[B-]12[NH2+]O2
Product: C/C(N)=C\C[SiH2]CB1NO1
Barrier: 132 kJ/mol
Reaction energy: +55 kJ/mol

Reactant: CC(=N)C1C[SiH2]C[B-]12[NH2+]O2
Product: C=C(N)C1C[SiH2]C[B-]12[NH2+]O2
Barrier: 293 kJ/mol
Reaction energy: +25 kJ/mol

Reactant: CNCSC(C)=O
Product: C=NC.CC(O)=S
Barrier: 103 kJ/mol
Reaction energy: +105 kJ/mol

Reactant: CNCSC(C)=O
Product: CNCOC(C)=S
Barrier: 144 kJ/mol
Reaction energy: +37 kJ/mol

Reactant: CNCSC(C)=O
Product: C=C(O)SCNC
Barrier: 306 kJ/mol
Reaction energy: +78 kJ/mol

Reactant: C=NCNCCO
Product: C=N.C=NCCO
Barrier: 248 kJ/mol
Reaction energy: +79 kJ/mol

Reactant: C=NCNCCO
Product: C=CO.C=NCN
Barrier: 313 kJ/mol
Reaction energy: +67 kJ/mol

Reactant: C=NCNCCO
Product: OCC1CNCN1
Barrier: 404 kJ/mol
Reaction energy: -57 kJ/mol

Reactant: C=NCNCCO
Product: C=NCNCC=O.[H][H]
Barrier: 405 kJ/mol
Reaction energy: +117 kJ/mol

Reactant: C=NCNCCO
Product: C=NCNC.C=O
Barrier: 421 kJ/mol
Reaction energy: +92 kJ/mol

Reactant: C=NCNCCO
Product: C=NCN=C.CO
Barrier: 461 kJ/mol
Reaction energy: +107 kJ/mol

Reactant: CC(O)OC/N=N\CN
Product: C=N/N=C/N.CC(O)O
Barrier: 216 kJ/mol
Reaction energy: -48 kJ/mol

Reactant: C=C(NC)C(Br)C(C)C
Product: C=C(CC(C)(C)Br)NC
Barrier: 254 kJ/mol
Reaction energy: -16 kJ/mol

Reactant: C=C(NC)C(Br)C(C)C
Product: C/N=C(/C)C(Br)C(C)C
Barrier: 256 kJ/mol
Reaction energy: -11 kJ/mol

Reactant: CC1=C[C@@H](C)[C@@]2(O)C(=O)CN12
Product: C=C1O[C@@H]2C(C)=N[C@@]1(O)[C@@H]2C
Barrier: 157 kJ/mol
Reaction energy: -23 kJ/mol

Reactant: CC1=C[C@@H](C)[C@@]2(O)C(=O)CN12
Product: CC1=CC(C)C(=O)C(=O)CN1
Barrier: 165 kJ/mol
Reaction energy: -43 kJ/mol